Lowest calculated barriers found (electronic energies, gas phase; reactants and products apart; closed-shell steps only)

reaction, reaction energy, barrier (eV)
C=C(C)CSC(C)O -> C=C(C)C.CC(O)=S | 0.24 ± 0.02 | 1.77 ± 0.02
C=C(C)CSC(C)O -> C=C(C)CS.CC=O | 0.68 ± 0.02 | 2.22 ± 0.02
C=C(C)CSC(C)O -> C[C@H]1CO[C@H](C)SC1 | -0.42 ± 0.02 | 3.09 ± 0.02
C=C(C)CSC(C)O -> C=C(C)CO.CC=S | 1.16 ± 0.02 | 3.46 ± 0.03
C=C(C)CSC(C)O -> C.C=C(C)CSC=O | 0.27 ± 0.02 | 4.10 ± 0.02
C=C(C)CSC(C)O -> C[C@H]1CC[C@@H](O)SC1 | -0.66 ± 0.02 | 4.68 ± 0.03
CC[C@H](C[C@H](F)CS)PC -> C/C=C/CC(F)CS.CP | 1.05 ± 0.03 | 3.05 ± 0.03
CC[C@H](C[C@H](F)CS)PC -> CCCCC(F)CSPC | -0.44 ± 0.03 | 3.39 ± 0.03
CC[C@H](C[C@H](F)CS)PC -> CC(F)CS.CC/C=P/C | 0.86 ± 0.03 | 3.79 ± 0.09
COC#CC(O)C=N -> C#N.COC=C=CO | -0.08 ± 0.03 | 1.59 ± 0.02
COC#CC(O)C=N -> COC1=C2[C@H](N1)[C@@H]2O | 1.60 ± 0.02 | 2.57 ± 0.03
COC#CC(O)C=N -> COC(=C=CO)C=N | -0.59 ± 0.02 | 2.71 ± 0.09
COC#CC(O)C=N -> C#COC.N=CC=O | 0.74 ± 0.02 | 3.23 ± 0.03
COC#CC(O)C=N -> C=N.COC#CC=O | 0.77 ± 0.02 | 4.14 ± 0.02
C/C(=N\C(N)=O)C(N)S -> C[C@]1(/N=C(/N)O)S[C@H]1N | 0.31 ± 0.03 | 1.09 ± 0.03
C/C(=N\C(N)=O)C(N)S -> C/C(=N\C(N)=O)C([NH3+])[S-] | 0.68 ± 0.03 | 1.21 ± 0.03
C/C(=N\C(N)=O)C(N)S -> C[C@]1(/N=C(/N)O)N[C@H]1S | 0.88 ± 0.03 | 1.50 ± 0.03
C/C(=N\C(N)=O)C(N)S -> C/C(=N\C(=N)O)C(N)S | 0.62 ± 0.03 | 2.21 ± 0.03
CC(=O)C(F)SS -> C[C@]1(O)SS[C@@H]1F | 0.28 ± 0.02 | 1.75 ± 0.02
CC(=O)C(F)SS -> CC(=O)S.FC=S | 0.69 ± 0.02 | 2.62 ± 0.02
CC(=O)C(F)SS -> C/C(O)=C(\F)SS | 0.33 ± 0.02 | 2.69 ± 0.02
CC(=O)C(F)SS -> CC(=O)C(F)=S.S | 0.89 ± 0.02 | 2.89 ± 0.02
CC(=O)C(F)SS -> C=C(O)C(F)SS | 0.50 ± 0.02 | 3.09 ± 0.02
CN(Br)CN.O=C=C1CCN1 -> CN(Br)CN/C(O)=C1/CCN1 | -1.07 ± 0.03 | 0.80 ± 0.03
CN[C@H]1SBC[C@@H]1CN -> C/N=C/C(CN)CBS | 0.60 ± 0.03 | 1.58 ± 0.03
CN[C@H]1SBC[C@@H]1CN -> C=N.CNC1CCBS1 | 1.02 ± 0.03 | 4.51 ± 0.03
CN[C@H]1SBC[C@@H]1CN -> C/N=C/SBCCCN | 0.85 ± 0.03 | 4.72 ± 0.03
C=C=CC(C)OBC -> C=C[C@H]1B(C)O[C@@H]1C | -0.91 ± 0.02 | 1.68 ± 0.03
C=C=CC(C)OBC -> C=C=CC=C.CBO | 0.57 ± 0.03 | 2.79 ± 0.02